Isomers, calculated energies in kJ/mol (electronic energies, gas phase; best shapes found; ±2 kJ/mol)

CCC=C=C=C=S < S=CC#CC1CC1 < C1=C=CSCCC=1 < SC=C=C1[C@@H]2C[C@H]12
0, 17, 39, 139

CC/C(C)=C\NC=O < CCC1(C)CN=CO1 < CC/C(C)=C\N=C\O
0, 4, 42

S=C=C=CN=C=S < C#CC(=S)SC#N < C#C[C]SSC#N
0, 33, 142

CCB1C=C(F)CC1 < C=C/C(F)=C\BCC < C=C(F)C/C=B/CC
0, 116, 209

CCC(OC)C(C)=S < COCCCC(C)=S < CO[C@H]1CC[C@@]1(C)S
0, 7, 27

C=C1SCC1(C)NC#N < C#CC1(C)CSC(=N)N1 < C#CC(C)(CS)NC#N < CC(=C=CN=C=N)CS < C#CC(C)(CS)N=C=N
0, 18, 86, 92, 98

C/C(Br)=C(/O)C=O < O=C1COCC1Br < C=C(Br)C(=O)CO < CC1(Br)OCC1=O
0, 5, 25, 47

CC(=O)C1=CC/1=C/F < CC(=O)C1=CC/1=C\F < CC(=O)C1=C2[C@H]1[C@H]2F < CC(O)=C1C2=C1C2F < CC1=[O+][C-]2C1=CC2F
0, 2, 82, 207, 296

C[C@H]1CCN(C)[C@]1(C)[SiH3] < CNCC/C(C)=C(\C)[SiH3] < C[C@H]([SiH3])[C@]1(C)CCN1C
0, 38, 58

N#C/N=C1\CN2CC1C2 < C=[N+]1CC=C([N-]C#N)C1 < N#CN1[C@H]2C3CN(C3)[C@H]21 < N#CNC1=C2CN(C2)C1
0, 61, 127, 306